Hydrogen shift, calculated (gas phase, no zero-point energy; closed-shell steps only; ±0.03 eV)

(reaction energy; eV)
O=C1CO[C@@]2(F)N[C@@H]12 | [O-]C1=CO[C@@]2(F)[NH2+][C@@H]12 | 1.97
COCC1(C)CNC=C1C | COC[C@@]1(C)C=[NH+][CH-][C@@H]1C | 1.46
CCC1=CCNC(=N)N1 | CCC1=[NH+]C([NH-])=NCC1 | 1.37
CN1CC[SiH2]C(O)C1=S | C[NH+]1CC[SiH2]C(O)=C1[S-] | 0.93
CC#CC(CO)N1C=NCN1 | CC#CC(CO)N1C=[NH+]C[N-]1 | 0.99
C[Si@@]1(O)[C@@H]2CNC(=C[C@@H]1O)C2 | C[Si@@]1(O)[C@@H]2[CH-][NH+]=C(C2)C[C@@H]1O | 0.84
C[C@@H]1[C@@H](C#N)OCN1C | CC1[C-](C#N)OC[NH+]1C | 2.33
CC1=CC(=C=O)CON1 | CC1=CC([C-]=O)=CO[NH2+]1 | 3.07
CC(C)[C@]12C[C@H](C1)N[C@@H]2C | CC(C)[C@]12[CH-][C@H](C1)[NH2+][C@@H]2C | 3.04
COC1OCCN1C | COC1O[CH-]C[NH+]1C | 3.19
CC1=CCN(C)C(C)=C1Br | CC1=[C-]C[NH+](C)C(C)=C1Br | 3.07
S=C1CCN=C1Cl | [S-]C1=CC[NH+]=C1Cl | 0.85